[R]C(C=C)N=C=O: computed barriers for 5 substituents R (gas phase, no zero-point energy; lowest routes found; ±0.5 kcal/mol)

R = chloromethyl: C=CC(CCl)N=C=O → O=C1C[C@@H]2[C@H](CCl)N12

| R | barrier (kcal/mol) | reaction energy (kcal/mol) |
|---|---|---|
| fluoro | 48.5 | 30.7 |
| amino | 50.4 | 28.9 |
| chloromethyl | 50.5 | 29.2 |
| H | 51.3 | 28.3 |
| isopropyl | 54.6 | 27.9 |